Calculated reactions, lowest barriers found (gas phase, no zero-point energy; reactants and products apart; closed-shell steps only; from a machine-learned potential, ±0.6 kcal/mol)

{"reactant": "C#CC1=C(O)CC(C)CC1=O", "reactions_kcal_mol": [{"product": "C#CC(=C=O)C(=C)O.C=CC", "reaction_energy": 60.6, "barrier": 81.0, "type": "retro-[4+2] cycloaddition"}, {"product": "C#CC1=C(O)CC(C)C=C1O", "reaction_energy": 14.7, "barrier": 88.7, "type": "[1,5] hydrogen shift"}]}

---

{"reactant": "CCC#CC(O)=C=C=N", "reactions_kcal_mol": [{"product": "CC/C=C1C(O)=C\\1C#N", "reaction_energy": -7.9, "barrier": 34.6}, {"product": "CCC1=C=C(O)C#CN1", "reaction_energy": 22.2, "barrier": 38.1, "type": "ring closure (ring of 6)"}, {"product": "N=C=CC(O)=C=C1CC1", "reaction_energy": 10.1, "barrier": 66.7}, {"product": "CC/C=C1/OC1=C=C=N", "reaction_energy": 19.7, "barrier": 66.7}, {"product": "CC/C=C1/C(=O)C1=C=N", "reaction_energy": 0.6, "barrier": 67.0}]}

---

{"reactant": "CC(O)CBr.O/C=C/CBr", "reactions_kcal_mol": [{"product": "C[C@@H](CBr)O[C@@H](O)CCBr", "reaction_energy": -20.4, "barrier": 47.9, "type": "addition"}, {"product": "C[C@@H](CBr)O[C@H](O)CCBr", "reaction_energy": -19.5, "barrier": 49.9, "type": "addition"}, {"product": "C[C@@H](CBr)O[C@H](CO)CBr", "reaction_energy": -10.7, "barrier": 62.5, "type": "addition"}, {"product": "C[C@@H](O)C[C@H](CBr)[C@H](O)Br", "reaction_energy": -20.8, "barrier": 63.1}]}

---

{"reactant": "BC[C@@](C)(F)[C@](N)(F)Cl", "reactions_kcal_mol": [{"product": "CC(F)(C[BH2-]F)C(=[NH2+])Cl", "reaction_energy": 0.2, "barrier": 13.9, "type": "[1,4] shift of a group"}, {"product": "BF.C=C(C)C(N)(F)Cl", "reaction_energy": -13.0, "barrier": 14.3}, {"product": "BCC(C)(F)C(=N)F.Cl", "reaction_energy": 15.6, "barrier": 40.4, "type": "loss of hydrogen chloride"}, {"product": "BCC(C)(F)C(=N)Cl.F", "reaction_energy": 16.7, "barrier": 53.3, "type": "loss of hydrogen fluoride"}, {"product": "B/C=C(\\C)C(N)(F)Cl.F", "reaction_energy": 16.4, "barrier": 60.8, "type": "loss of hydrogen fluoride"}, {"product": "CB[C@@](C)(F)[C@](N)(F)Cl", "reaction_energy": -5.5, "barrier": 65.2}]}